Ring opening, calculated barrier and reaction energy (gas phase, electronic energies; from a machine-learned potential)

(barrier, reaction energy; kJ/mol)
CC1=C(N)ON1F>>C/C(=N\F)C(N)=O  27 ± 2  -316 ± 2
N#CC1(N)N=CC12[BH2-][SH+]2>>N#C/C(N)=N\C=C1\[BH2-][SH+]1  110 ± 3  -44 ± 3
O=C1C=CC1>>C=CC=C=O  117 ± 1  -14 ± 1
C=C(C#CF)C1C=NC1>>C=N/C=C/C(=C)C#CF  125 ± 3  -42 ± 3
CC(C)/C(=C\N)OC1C=CC1>>C=C/C=C/O/C(=C/N)C(C)C  137 ± 3  -44 ± 3